Calculated reaction path (gas phase, no zero-point energy; ±0.7 kcal/mol)

C=C1C[C@@H](O)[C@](C)([SiH3])[C@H]1C → C=C(C)[C@H](C)[C@@](C)([SiH3])C=O

26
reactant, positions in Å
C -0.61 1.75 2.07
C -0.77 0.91 1.04
C -1.49 1.23 -0.24
C -0.43 0.83 -1.26
O 0.56 1.85 -1.36
C 0.15 -0.51 -0.70
C 1.62 -0.69 -1.09
Si -0.81 -1.96 -1.42
C -0.12 -0.44 0.86
C 1.07 -0.71 1.76
H -0.01 1.48 2.93
H -1.08 2.72 2.08
H -2.36 0.58 -0.34
H -1.80 2.27 -0.34
H -0.82 0.72 -2.27
H 0.77 2.14 -0.47
H 2.25 0.08 -0.65
H 1.99 -1.66 -0.78
H 1.73 -0.61 -2.17
H -0.53 -2.11 -2.86
H -0.41 -3.19 -0.71
H -2.27 -1.76 -1.23
H -0.89 -1.18 1.11
H 1.84 0.05 1.64
H 0.75 -0.70 2.81
H 1.50 -1.68 1.56

26
transition state, 48.6 kcal/mol above the reactant
C -0.04 1.99 1.39
C -0.84 0.90 0.97
C -1.78 1.13 -0.04
C -0.33 0.88 -1.22
O 0.51 1.85 -1.15
C 0.15 -0.52 -0.67
C 1.66 -0.64 -0.90
Si -0.71 -1.94 -1.53
C -0.26 -0.50 0.86
C 0.82 -0.85 1.86
H 0.76 1.80 2.10
H -0.55 2.94 1.54
H -2.44 0.33 -0.32
H -2.15 2.13 -0.20
H -0.96 0.87 -2.12
H 0.47 2.11 0.23
H 2.20 0.19 -0.46
H 2.05 -1.58 -0.49
H 1.88 -0.63 -1.97
H -0.33 -1.99 -2.96
H -0.32 -3.21 -0.88
H -2.18 -1.80 -1.43
H -1.10 -1.19 1.02
H 1.70 -0.22 1.76
H 0.44 -0.76 2.88
H 1.14 -1.88 1.72

26
product, 5.3 kcal/mol relative to the reactant
C 0.23 2.01 1.16
C -0.87 1.02 0.91
C -2.15 1.37 1.06
C -0.24 0.62 -1.79
O 0.44 1.35 -2.48
C 0.31 -0.43 -0.85
C 1.83 -0.30 -0.70
Si -0.06 -2.08 -1.72
C -0.51 -0.39 0.48
C 0.19 -1.13 1.61
H 0.97 1.62 1.86
H -0.17 2.93 1.58
H -2.95 0.67 0.87
H -2.43 2.36 1.39
H -1.34 0.67 -1.83
H 0.75 2.26 0.24
H 2.10 0.59 -0.13
H 2.25 -1.17 -0.20
H 2.29 -0.21 -1.68
H 0.79 -2.20 -2.92
H 0.24 -3.19 -0.79
H -1.48 -2.13 -2.10
H -1.47 -0.89 0.30
H 1.12 -0.65 1.90
H -0.45 -1.16 2.49
H 0.43 -2.16 1.33

Bond lengths, start to saddle to product (Å; atoms in order): C3–C4 1.53, 1.88, 3.52; O5–H16 0.96, 1.41, 2.89; C1–H16 2.92, 1.27, 1.09